Loss of methanol: 10 computed examples (gas phase, no zero-point energy; products apart; closed-shell steps only)

(barrier, reaction energy; kJ/mol)
- COC(N)N(C=O)CCNN → CO.N=CN(C=O)CCNN: 225 ± 3, 47 ± 3
- CNC(CCS)OC → C/N=C\CCS.CO: 228 ± 2, 77 ± 2
- C=C(C)C(N)N(C)OC → C=C(C)/C(N)=N/C.CO: 252 ± 3, -123 ± 3
- CON(CN)C(C)(Cl)OC → CO.COC(C)(Cl)/N=C/N: 253 ± 9, -142 ± 3
- CCN(P)C(=O)OC → CCN1PC1=O.CO: 268 ± 2, 198 ± 2
- CO[C@](C)(OCN)[C@@H](S)Br → C/C(OCN)=C(/S)Br.CO: 280 ± 3, 89 ± 3
- CO[C@]1(OC#N)N[C@H]1[SiH3] → CO.N#COC1=NC1[SiH3]: 282 ± 3, 148 ± 3
- CN[C@](F)(Cl)[C@@H](C)OC → C=CC(F)(Cl)NC.CO: 300 ± 3, 92 ± 3
- CO[C@H](C)C[C@H](N)S → C=CCC(N)S.CO: 304 ± 2, 85 ± 2
- CO[C@]1([C@H](N)Br)CCO1 → CO.NC(Br)C1=CCO1: 307 ± 3, 131 ± 3